Calculated reactions, lowest barriers found (gas phase, no zero-point energy; relative to separate molecules; from a machine-learned potential, ±0.05 eV)

Reactions of C[Si](C)(C)c1ccco1.O=[O+][O-]

| product | barrier (eV) | reaction energy (eV) | kind |
|---|---|---|---|
| C[Si](C)(C)[C@]12OC=C[C@H]1OOO2 | 0.10 | -1.92 | [3+2] cycloaddition |
| C[Si](C)(C)C1=C[C@H]2OOO[C@H]2O1 | 0.12 | -2.01 | [3+2] cycloaddition |